Easiest reactions found, calculated (gas phase, no zero-point energy; reactants and products apart; closed-shell steps only)

# C=C(C)C[C@H]1CO[C@@H]1C
- C=CC(CO)CC(=C)C: barrier 63 ± 1 kcal/mol, reaction energy -4 ± 1 kcal/mol
- C=CCC(=C)C.CC=O: barrier 65 ± 1 kcal/mol, reaction energy 6 ± 1 kcal/mol  (retro-[2+2] cycloaddition)
- C=C(C)C/C=C/C.C=O: barrier 66 ± 1 kcal/mol, reaction energy 12 ± 1 kcal/mol  (retro-[2+2] cycloaddition)
- C=C(C)C[C-]1C[OH+]C1C: barrier 87 ± 1 kcal/mol, reaction energy 84 ± 1 kcal/mol  (hydrogen shift)

# C=C(O)SCOC
- COCSC(C)=O: barrier 53 ± 1 kcal/mol, reaction energy -18 ± 1 kcal/mol  ([1,3] hydrogen shift)
- C=C=O.COCS: barrier 54 ± 1 kcal/mol, reaction energy 17 ± 1 kcal/mol  (loss of ketene)
- COCCC(O)=S: barrier 59 ± 1 kcal/mol, reaction energy -14 ± 1 kcal/mol  ([1,3] shift of a group)
- C=C(O)OC.C=S: barrier 70 ± 1 kcal/mol, reaction energy 21 ± 1 kcal/mol
- C=O.CCC(O)=S: barrier 76 ± 1 kcal/mol, reaction energy -5 ± 1 kcal/mol  (loss of formaldehyde)
- C#CSCOC.O: barrier 88 ± 1 kcal/mol, reaction energy 33 ± 1 kcal/mol  (loss of water)

# C=C1C(C)=CN1S
- C=C=C(C)/C=N/S: barrier 25 ± 1 kcal/mol, reaction energy -9 ± 1 kcal/mol  (ring opening)
- CC1=C(C)[N+]([S-])=C1: barrier 40 ± 1 kcal/mol, reaction energy 15 ± 1 kcal/mol  ([1,4] hydrogen shift)
- CC1=C(CS)N=C1: barrier 48 ± 2 kcal/mol, reaction energy 14 ± 1 kcal/mol  ([1,5] shift of a group)
- C=C1C(C)C=[N+]1[S-]: barrier 51 ± 1 kcal/mol, reaction energy -6 ± 1 kcal/mol  ([1,4] hydrogen shift)

# N[C@H]1N[C@]1(CO)C1CC1
- N=CC(N)(CO)C1CC1: barrier 53 ± 1 kcal/mol, reaction energy -11 ± 1 kcal/mol

# CC1=C2OCC1OC2=O
- C[C@]12C[C@H]1OC(=O)C2=O: barrier 19 ± 2 kcal/mol, reaction energy -86 ± 2 kcal/mol  ([1,3] shift of a group)

# N#C/C(Br)=C\F.O/C=C/Br
- N=C(/C(Br)=C\F)C(Br)C=O: barrier 20 ± 1 kcal/mol, reaction energy -21 ± 1 kcal/mol  (addition)
- N#C[C@H](Br)[C@H](F)[C@H](Br)C=O: barrier 24 ± 1 kcal/mol, reaction energy -35 ± 1 kcal/mol  (addition)
- N#C[C@](Br)(CF)[C@@H](Br)C=O: barrier 34 ± 1 kcal/mol, reaction energy -32 ± 1 kcal/mol  (addition)
- N#C[C@H](Br)[C@H](F)O/C=C/Br: barrier 49 ± 1 kcal/mol, reaction energy -22 ± 1 kcal/mol  (addition)
- N=C(O/C=C/Br)/C(Br)=C\F: barrier 52 ± 1 kcal/mol, reaction energy -10 ± 1 kcal/mol  (addition)

# C=C(CO)NSC
- CSNC1(C)CO1: barrier 52 ± 1 kcal/mol, reaction energy 9 ± 1 kcal/mol
- CS/[NH+]=C(\C)C[O-]: barrier 52 ± 1 kcal/mol, reaction energy 46 ± 1 kcal/mol  ([1,4] hydrogen shift)
- CC/C(CO)=[NH+]\[S-]: barrier 61 ± 1 kcal/mol, reaction energy -2 ± 1 kcal/mol  ([1,4] shift of a group)
- C=CNSC.C=O: barrier 95 ± 1 kcal/mol, reaction energy 23 ± 1 kcal/mol  (loss of formaldehyde)
- C=C=NSC.CO: barrier 102 ± 2 kcal/mol, reaction energy 32 ± 1 kcal/mol  (loss of methanol)

# C=CC(C)/C=C/C(C)=O
- C=C[C@H]1C[C@H]1/C=C(/C)O: barrier 57 ± 1 kcal/mol, reaction energy 16 ± 1 kcal/mol
- C=C[C@]1(C)C[C@@H]1C(C)=O: barrier 60 ± 1 kcal/mol, reaction energy 5 ± 1 kcal/mol
- CC(=O)/C=C/C1(C)CC1: barrier 64 ± 1 kcal/mol, reaction energy 4 ± 1 kcal/mol
- C#CC(C)=O.C/C=C/C: barrier 68 ± 1 kcal/mol, reaction energy 40 ± 1 kcal/mol
- C=C1[C@H](/C=C(/C)O)[C@@H]1C: barrier 69 ± 1 kcal/mol, reaction energy 25 ± 1 kcal/mol
- C=CC(C)C=C=C(C)O: barrier 71 ± 1 kcal/mol, reaction energy 26 ± 1 kcal/mol  ([1,3] hydrogen shift)
- C#C.C/C=C\CC(C)=O: barrier 73 ± 1 kcal/mol, reaction energy 41 ± 1 kcal/mol  (loss of acetylene)

# C=C(/N=C\C)C(C)=C(C)C
- C=C/N=C(\C)C(C)=C(C)C: barrier 39 ± 1 kcal/mol, reaction energy -1 ± 1 kcal/mol  ([1,5] hydrogen shift)

# C=CNP1=CN=NC=1.ClC1=CC1
- Cl[C@H]1C[C@@H]1C/C=N/p1cnnc1: barrier 21 ± 1 kcal/mol, reaction energy -50 ± 1 kcal/mol  (addition)
- ClC1(C/C=N\p2cnnc2)CC1: barrier 26 ± 1 kcal/mol, reaction energy -51 ± 1 kcal/mol  (addition)
- Cl[C@H]1C[C@@H]1C/C=N\p1cnnc1: barrier 30 ± 1 kcal/mol, reaction energy -49 ± 1 kcal/mol  (addition)

# C/N=C1/CCCC1C#N
- C#N.C=NC1=CCCC1: barrier 60 ± 1 kcal/mol, reaction energy 30 ± 1 kcal/mol  (loss of hydrogen cyanide)
- C/N=C1/CCCC12C=N2: barrier 79 ± 2 kcal/mol, reaction energy 43 ± 1 kcal/mol
- C=CC(C#N)C(=C)NC: barrier 94 ± 2 kcal/mol, reaction energy 20 ± 1 kcal/mol

# O=NC1(Cl)C=C1.OC=C=S
- O=CC(=S)N(O)C1(Cl)C=C1: barrier 16 ± 1 kcal/mol, reaction energy -54 ± 1 kcal/mol  (addition)
- O=CC(=S)[C@H]1C[C@@]1(Cl)N=O: barrier 18 ± 1 kcal/mol, reaction energy -65 ± 1 kcal/mol  (addition)